Computed barriers and reaction energies (gas phase, electronic energies; relative to separate molecules; products apart, ions in contact; closed-shell steps only; from a machine-learned potential)

N=C[C:1]1(CN)[CH2:2][O:3]1 → N=C[CH:1](CN)[CH:2]=[O:3] (rearrangement): broken C1–O3, C2–H4; formed C1–H4; barrier 225 ± 9 kJ/mol; reaction energy -71 ± 2 kJ/mol

C(=[NH:1])[C:2]1([CH2:3][NH2:4])CO1 → C(/[NH2:1])=[C:2]1/CO1.[CH2:3]=[NH:4] (fragmentation): broken C2–C3, N4–H5; formed N1–H5; barrier 237 ± 2 kJ/mol; reaction energy 172 ± 2 kJ/mol

N=C[C:1]1([CH2:2]N)C[O:3]1 → N=C/[C:1](C[OH:3])=[CH:2]/N (rearrangement): broken C1–O3, C2–H4; formed O3–H4; barrier 265 ± 2 kJ/mol; reaction energy -68 ± 2 kJ/mol

C1OC1(C[NH2:3])[CH:2]=[NH:1] → C1O[C@]12C[NH:3][C@@H:2]2[NH2:1] (rearrangement): broken N3–H4; formed N1–H4, C2–N3; barrier 276 ± 2 kJ/mol; reaction energy 47 ± 2 kJ/mol

N=[CH:1][C:2]1(CN)C[O:3]1 → N=[C:1]=[C:2](CN)C[OH:3] (rearrangement): broken C1–H4, C2–O3; formed O3–H4; barrier 307 ± 2 kJ/mol; reaction energy -6 ± 2 kJ/mol

---

C[C@@H]1[C@@H:1](Cl)[N:2]1O.SCCN(S)[CH3:3] → CC([CH2:1]Cl)[N-:2]O.SCC[N+](S)=[CH2:3] (exchange): broken C1–N2, C3–H4; formed C1–H4; barrier 227 ± 9 kJ/mol; reaction energy 141 ± 9 kJ/mol

---

C/C(=C(\OCC=N)[CH2:2][OH:3])[NH2:1] → CC(C(OCC=N)=[CH2:2])=[NH:1].[OH2:3] (loss of water): broken N1–H4, C2–O3; formed O3–H4; barrier 167 ± 3 kJ/mol; reaction energy 11 ± 3 kJ/mol

C/[C:1](N)=[C:2](/CO)OCC=[NH:3] → C[C@@H:1](N)[C@@:2]1(CO)OCC=[N:3]1 (rearrangement): broken N3–H4; formed C1–H4, C2–N3; barrier 293 ± 3 kJ/mol; reaction energy -98 ± 3 kJ/mol

---

CC(/C=[N:2]/C)=[CH:1]\C → CC1=C[N:2](C)[CH:1]1C (ring closure (ring of 4)): formed C1–N2; barrier 196 ± 2 kJ/mol; reaction energy 78 ± 2 kJ/mol

CC(=C\[CH3:1])/C=[N:2]/C → C/C(C=[CH2:1])=C/[NH:2]C ([1,5] hydrogen shift): broken C1–H3; formed N2–H3; barrier 287 ± 2 kJ/mol; reaction energy 21 ± 2 kJ/mol

CC(/C=N/[CH3:2])=[CH:1]\C → C/C(=C/N=[CH2:2])[CH2:1]C ([1,5] hydrogen shift): broken C2–H3; formed C1–H3; barrier 305 ± 2 kJ/mol; reaction energy 8 ± 2 kJ/mol

---

C(=C1/CCO[CH:2]1[F:3])/[CH3:1] → C(C1=[CH:2]OCC1)=[CH2:1].[FH:3] (loss of hydrogen fluoride): broken C1–H4, C2–F3; formed F3–H4; barrier 245 ± 3 kJ/mol; reaction energy 65 ± 2 kJ/mol

C/C=C1\C[CH2:1][O:2][CH:3]1[F:4] → C/C=C(\C[CH2:1][F:4])[CH:3]=[O:2] (rearrangement): broken C1–O2, C3–F4; formed C1–F4; barrier 327 ± 2 kJ/mol; reaction energy 5 ± 2 kJ/mol

C/[CH:1]=C1\C[CH2:2][O:3][CH:4]1F → C[CH2:1]/C(C[CH:2]=[O:3])=[CH:4]/F (rearrangement): broken C2–H5, O3–C4; formed C1–H5; barrier 360 ± 2 kJ/mol; reaction energy 33 ± 2 kJ/mol

C/C=C1/C(F)[O:3][CH2:2][CH2:1]1 → C/C=C(/C(F)[OH:3])[CH:1]=[CH2:2] (rearrangement): broken C1–H4, C2–O3; formed O3–H4; barrier 367 ± 2 kJ/mol; reaction energy 32 ± 2 kJ/mol

F[CH:3]1/C(=C/[CH3:1])CC[O:2]1 → F/[CH:3]=C(/C=[CH2:1])CC[OH:2] (rearrangement): broken C1–H4, O2–C3; formed O2–H4; barrier 386 ± 2 kJ/mol; reaction energy 70 ± 2 kJ/mol

---

CCC(C)(C)[C:1](N(C)[NH2:3])=[S:2] → CCC(C)(C)[C:1]1([SH:2])N(C)[NH:3]1 (rearrangement): broken N3–H4; formed C1–N3, S2–H4; barrier 223 ± 3 kJ/mol; reaction energy 79 ± 3 kJ/mol

CN(N)C([C:3](C)(C)[CH2:2][CH3:1])=[S:4] → CN(N)C(=[C:3](C)C)[SH:4].[CH2:1]=[CH2:2] (loss of ethylene): broken C1–H5, C2–C3; formed S4–H5; barrier 252 ± 3 kJ/mol; reaction energy 161 ± 3 kJ/mol

CCC(C)(C)C(=S)[N:1]([CH3:2])[NH2:3] → CCC(C)(C)C(=S)[N:1]=[CH2:2].[NH3:3] (loss of ammonia): broken N1–N3, C2–H4; formed N3–H4; barrier 275 ± 3 kJ/mol; reaction energy -17 ± 3 kJ/mol

CCC(C)(C)[C:1](=S)[N:2](C)[NH2:3] → CCC(C)(C)[CH:1]=S.C[N:2]=[NH:3] (fragmentation): broken C1–N2, N3–H4; formed C1–H4; barrier 340 ± 9 kJ/mol; reaction energy 110 ± 3 kJ/mol

---

C[C@:1]12OC[C@H:2]1[C@:3]2(F)[Cl:4] → C[C:1]1([Cl:4])OC[CH:2]=[C:3]1F (rearrangement): broken C1–C2, C3–Cl4; formed C1–Cl4; barrier 49 ± 2 kJ/mol; reaction energy -152 ± 2 kJ/mol

F[C@]1(Cl)[C@@H]2C[O:3][C@@:2]21[CH3:1] → F[C@]1(Cl)[C@H](C[OH:3])[C:2]1=[CH2:1] (rearrangement): broken C1–H4, C2–O3; formed O3–H4; barrier 319 ± 2 kJ/mol; reaction energy 3 ± 2 kJ/mol

---

CC/[C:1](C)=C\[NH:2][CH:3](C)[CH3:4] → CC[CH:1](C)C=[NH:2].C[CH:3]=[CH2:4] (loss of propene): broken N2–C3, C4–H5; formed C1–H5; barrier 243 ± 3 kJ/mol; reaction energy 83 ± 3 kJ/mol

C/C(=C/[NH:3]C(C)C)[CH2:2][CH3:1] → CC(/C=[N:3]/C(C)C)=[CH2:2].[CH4:1] (loss of methane): broken C1–C2, N3–H4; formed C1–H4; barrier 286 ± 3 kJ/mol; reaction energy 47 ± 3 kJ/mol

CC/C(C)=C\[NH:1][CH:2](C)[CH3:3] → CC/C(C)=C\[NH2:1].C[CH:2]=[CH2:3] (loss of propene): broken N1–C2, C3–H4; formed N1–H4; barrier 316 ± 3 kJ/mol; reaction energy 85 ± 3 kJ/mol